Calculated reaction energies (gas phase, no zero-point energy; reactants and products apart; closed-shell steps only; from a machine-learned potential)

Start: C1SN2ON12.CC(C=O)N=O
- C=S.O=CC(CN1NO1)N=O: ΔE -2.0 ± 0.8 kcal/mol


Start: FC1=CN1CBr
- C=N/C(F)=C\Br: ΔE -61.1 ± 0.4 kcal/mol
- FC1=NC(Br)C1: ΔE -65.7 ± 0.4 kcal/mol
- FC1(CBr)C=N1: ΔE -48.8 ± 0.4 kcal/mol  ([1,3] shift of a group)


Start: CC1(F)CCNC1
- C=C1CCNC1.F: ΔE 18.4 ± 0.5 kcal/mol  (loss of hydrogen fluoride)
- CC1=CCNC1.F: ΔE 15.6 ± 0.5 kcal/mol  (loss of hydrogen fluoride)
- F.[CH]NCC(=C)C: ΔE 63.9 ± 0.5 kcal/mol  (loss of hydrogen fluoride)
- CC12CCN1C2.F: ΔE 43.7 ± 0.5 kcal/mol  (loss of hydrogen fluoride)
- C[C@]12CN[C@H]1C2.F: ΔE 45.2 ± 0.5 kcal/mol  (loss of hydrogen fluoride)
- C=NCCC(C)F: ΔE 13.0 ± 0.5 kcal/mol
- C=NCC(C)(C)F: ΔE 10.2 ± 0.5 kcal/mol


Start: B/N=C(\CN)N(C)O
- BN=C(CN)N=C.O: ΔE -16.8 ± 0.6 kcal/mol  (loss of water)
- B/N=C(\CN)N=C.O: ΔE -16.6 ± 0.6 kcal/mol  (loss of water)


Start: N#CN1CO1.NOC(P)=C=S
- C=NC#N.NOC(=C=S)[PH2]=O: ΔE -68.8 ± 0.8 kcal/mol
- N=C(C(=S)C(=P)ON)N1CO1: ΔE -32.5 ± 0.8 kcal/mol  (addition)


Start: C=C(NN)SC.C[C@H]1O[C@]1(C)Cl
- C=C(SC)[NH+](N)C(C)(Cl)C(C)[O-]: ΔE 22.7 ± 0.8 kcal/mol
- CS[C@@H](C[C@]1(C)O[C@]1(C)Cl)NN: ΔE -23.4 ± 0.8 kcal/mol  (addition)


Start: C=C([C@@H](C)OC)[C@H](O)P
- C=C(C=P)C(C)OC.O: ΔE 8.7 ± 0.6 kcal/mol  (loss of water)
- C/C=C(/C)C(O)P.C=O: ΔE 10.9 ± 0.6 kcal/mol  (loss of formaldehyde)
- C=C(C=O)C(C)OC.P: ΔE 9.2 ± 0.6 kcal/mol
- CO[C@H](C)[C@]1(C)P[C@H]1O: ΔE -3.9 ± 0.6 kcal/mol


Start: S=C1NCSS1
- SC1=NCSS1: ΔE 6.7 ± 0.4 kcal/mol  ([1,3] hydrogen shift)
- C=[NH+]C(=S)S[S-]: ΔE 31.4 ± 2.1 kcal/mol  (ring opening)
- C=S.N=C1SS1: ΔE 53.4 ± 0.4 kcal/mol
- S=C=NCSS: ΔE 7.0 ± 0.4 kcal/mol
- S=CNC(=S)S: ΔE 7.7 ± 0.5 kcal/mol